Loss of fluoromethane: 4 computed examples (electronic energies, gas phase; products apart, ions in contact; closed-shell steps only)

(barrier, reaction energy; kcal/mol)
- CC(F)(CO)CF → C=C(F)CO.CF: 96 ± 2, 30 ± 1
- COC(F)(C=S)C(C)(C)CS → CC(C)(CS)C(=O)C=S.CF: 77 ± 1, 10 ± 1
- C/C(=N\F)C(=C=O)N=O → CF.N#CC(=C=O)N=O: 85 ± 1, -21 ± 1
- COC([O-])(F)OC[Si](C)(C)C → CF.C[Si](C)(C)COC(=O)[O-]: 56 ± 1, -17 ± 1